Calculated barriers (gas phase, electronic energies; relative to separate molecules; closed-shell steps only; machine-learned potential)

CO[CH:6]=[CH2:5].C[P:3]([CH:1]=[CH2:2])[CH3:4]>>CO[C@H:6]1[P:3](C)[C@H:1]([CH3:4])[CH2:2][CH2:5]1
broken P3–C4; formed C1–C4, C2–C5, P3–C6
activation energy 77 ± 1 kcal/mol

C=CO[CH3:3].CP(C)[CH:1]=[CH2:2]>>C=CO[CH2:3][CH2:2][CH2:1]P(C)C
broken C3–H4; formed C1–H4, C2–C3
activation energy 88 ± 1 kcal/mol

CO[CH:3]=[CH2:2].CP(C)C=[CH2:1]>>CO[CH2:3][CH2:2]/[CH:1]=C/P(C)C
broken C1–H4; formed C1–C2, H4–C3
activation energy 101 ± 1 kcal/mol

C=[CH:1]S(C)(=O)=[O:2].CO[CH:4]=[CH2:3]>>C=[C:1]=S(C)(=O)[O:2][CH:4](OC)[CH3:3]
broken C1–H5; formed O2–C4, H5–C3
activation energy 56 ± 1 kcal/mol

C=[CH:3]OC.CS(=O)(C=[CH2:1])=[O:2]>>C=[C:3](OC)[CH2:1]C=S(C)(=O)[OH:2]
broken C3–H4; formed C1–C3, O2–H4
activation energy 59 ± 1 kcal/mol

C=CO[CH3:3].CS(=O)(C=[CH2:1])=[O:2]>>C=CO[CH2:3][CH2:1]C=S(C)(=O)[OH:2]
broken C3–H4; formed C1–C3, O2–H4
activation energy 71 ± 1 kcal/mol

C=CS(=O)([CH3:1])=[O:2].CO[CH:4]=[CH2:3]>>C=CS(=O)(=[CH2:1])[O:2][CH2:3][CH2:4]OC
broken C1–H5; formed O2–C3, H5–C4
activation energy 72 ± 1 kcal/mol

C(=[CH2:3])[O:4][CH3:5].Cl[CH:2]=[CH2:1]>>Cl[CH:2]([CH2:1][CH2:3]C=[O:4])[CH3:5]
broken O4–C5; formed C1–C3, C2–C5
activation energy 66 ± 2 kcal/mol

C=[CH:3][O:4]C.Cl[CH:2]=[CH2:1]>>C=[CH:3][CH:2](Cl)[CH2:1][O:4]C
broken C3–O4; formed C1–O4, C2–C3
activation energy 67 ± 2 kcal/mol

C=C[O:3][CH3:4].Cl[CH:2]=[CH2:1]>>C=C[O:3][CH:2](Cl)[CH2:1][CH3:4]
broken O3–C4; formed C1–C4, C2–O3
activation energy 87 ± 1 kcal/mol

C=CCC(=[O:1])[OH:2].CO[CH:4]=[CH2:3]>>C=CCC([O:1][CH:4](OC)[CH3:3])=[O:2]
broken O2–H5; formed O1–C4, H5–C3
activation energy 24 ± 1 kcal/mol

CO[CH:4]=[CH2:3].O=C(O)[CH2:1]C=[CH2:2]>>CO[CH:4]([CH2:2]/C=[CH:1]/C(=O)O)[CH3:3]
broken C1–H5; formed C2–C4, H5–C3
activation energy 32 ± 1 kcal/mol

CO[CH:4]=[CH2:3].O=C(O)[CH2:2]C=[CH2:1]>>CO[CH2:4][CH2:3][CH2:1]/C=[CH:2]/C(=O)O
broken C2–H5; formed C1–C3, H5–C4
activation energy 41 ± 1 kcal/mol

C=CCC(=[O:1])[OH:2].CO[CH:4]=[CH2:3]>>C=CCC([O:1][CH2:3][CH2:4]OC)=[O:2]
broken O2–H5; formed O1–C3, H5–C4
activation energy 46 ± 1 kcal/mol

C=C[CH2:1]C(O)=[O:2].CO[CH:4]=[CH2:3]>>C=C/[CH:1]=C(/O)[O:2][CH2:3][CH2:4]OC
broken C1–H5; formed O2–C3, H5–C4
activation energy 51 ± 1 kcal/mol

CO[CH:4]=[CH2:3].OC[CH2:2]C=[CH2:1]>>CO[CH:4]([CH2:1]/C=[CH:2]/CO)[CH3:3]
broken C2–H5; formed C1–C4, H5–C3
activation energy 40 ± 1 kcal/mol

CO[CH:4]=[CH2:3].OC[CH2:2]C=[CH2:1]>>CO[CH2:4][CH2:3][CH2:1]/C=[CH:2]/CO
broken C2–H5; formed C1–C3, H5–C4
activation energy 41 ± 1 kcal/mol

C=CCC[OH:1].CO[CH:3]=[CH2:2]>>C=CCC[O:1][CH2:2][CH2:3]OC
broken O1–H4; formed O1–C2, H4–C3
activation energy 65 ± 1 kcal/mol

C(=[CH2:3])[O:4][CH3:5].OCC[CH:1]=[CH2:2]>>OCC[CH:1]([CH2:2][CH2:3]C=[O:4])[CH3:5]
broken O4–C5; formed C1–C5, C2–C3
activation energy 72 ± 2 kcal/mol

C=CC[CH2:1]O.CO[CH:3]=[CH2:2]>>C=CC[C@H:1](O)[C@@H:3](OC)[CH3:2]
broken C1–H4; formed C1–C3, H4–C2
activation energy 91 ± 1 kcal/mol

C=CO[CH3:3].OCC[CH:1]=[CH2:2]>>C=CO[CH2:3][CH2:2][CH2:1]CCO
broken C3–H4; formed C1–H4, C2–C3
activation energy 93 ± 1 kcal/mol

C=[CH2:1].CO[CH:3]=[CH2:2]>>C=[CH:1][CH:3](OC)[CH3:2]
broken C1–H4; formed C1–C3, H4–C2
activation energy 59 ± 2 kcal/mol

C(O[CH3:4])=[CH2:3].[CH2:1]=[CH2:2]>>C(=[O+]/[CH2-:4])/[CH2:3][CH2:1][CH3:2]
broken C4–H5; formed C1–C3, C2–H5
activation energy 59 ± 2 kcal/mol

C=C[O:3][CH3:4].[CH2:1]=[CH2:2]>>C=C[O:3][CH2:1][CH2:2][CH3:4]
broken O3–C4; formed C1–O3, C2–C4
activation energy 64 ± 1 kcal/mol

C=[CH:3][O:4]C.[CH2:1]=[CH2:2]>>C=[CH:3][CH2:1][CH2:2][O:4]C
broken C3–O4; formed C1–C3, C2–O4
activation energy 65 ± 1 kcal/mol

O([CH:4]=[CH2:3])[CH3:5].[CH2:1]=[CH2:2]>>O1[CH2:4][CH2:3][CH2:2][CH2:1][CH2:5]1
broken C5–H6; formed C1–C5, C2–C3, C4–H6
activation energy 89 ± 2 kcal/mol

C[NH2:3].[CH2:1]=[CH2:2]>>C[NH:3][CH2:2][CH3:1]
broken N3–H4; formed C1–H4, C2–N3
activation energy 49 ± 1 kcal/mol

N[CH3:3].[CH2:1]=[CH2:2]>>N[CH2:3][CH2:1][CH3:2]
broken C3–H4; formed C1–C3, C2–H4
activation energy 58 ± 1 kcal/mol

C=[CH2:1].C[NH2:2]>>C=[CH:1][NH:2]C.[H:3][H:4]
broken C1–H3, N2–H4; formed C1–N2, H3–H4
activation energy 82 ± 1 kcal/mol

C[NH2:3].NC(C=[CH2:1])=[O:2]>>C[NH:3][CH2:1]/C=C(/N)[OH:2]
broken N3–H4; formed C1–N3, O2–H4
activation energy 15 ± 1 kcal/mol

C[NH2:3].NC(=O)[CH:2]=[CH2:1]>>C[NH:3][CH2:1][CH2:2]C(N)=O
broken N3–H4; formed C1–N3, C2–H4
activation energy 42 ± 1 kcal/mol